Isomers by computed energy, kcal/mol (gas phase, electronic energies; best shapes found; ±0.6 kcal/mol)

CC1CCC(=O)CC1=N < C=C(C)C(=N)CC(C)=O < C=C1CC(=N)C(C)(C)O1 < C=C(O)CC(=N)C(=C)C < C[C@@]12CC[C@]1(O)CC2=N
0.0, 16.6, 17.6, 26.5, 39.0

C=C(C)C(=O)/N=C\Cl < C=C(C)/C(=C\Cl)N=O < C=C(C)[C@@]12ON1[C@H]2Cl
0.0, 60.8, 78.5